Calculated relative energies of isomers, kcal/mol (gas phase, no zero-point energy; best shapes found; ±0.3 kcal/mol)

C[C@@H]1COC[C@H]1CO  0.0
C[C@@H]1COC[C@@H]1CO  0.7
C=C(C)C(CO)CO  6.3
CC1(C)OCC1CO  11.8

CN(C)C1=CC=CC1N  0.0
C#CC/C(=C/N)N(C)C  31.2
C#C[C@@H]1[C@H](N)[C@@H]1N(C)C  40.4